Loss of methanol, calculated barrier (gas phase, no zero-point energy; closed-shell steps only; ±0.6 kcal/mol)

(barrier; kcal/mol)
C=C1[C@@H](N)[C@@]1(C)OC>>C=C1C(=C)C1N.CO  74
CON[C@@H]1C(=N)CN[Si@H]1C>>CO.C[SiH]1NCC(=N)C1=N  52
COC1(C)NC(C)=NS1>>C=C1NC(C)=NS1.CO  56
CC[C@@H](C)[C@@H](OC)[C@@H](C)O>>CO.C[C@@H](O)C1[C@H](C)[C@H]1C  101
COC(C)(F)C/C=N/SSC>>C=C(F)C/C=N/SSC.CO  77
COC(C)OC(C)=O>>C=COC(C)=O.CO  76